Easiest reactions found, calculated (gas phase, no zero-point energy; products apart; closed-shell steps only)

COC(C)C#CBr
→ C=O.CC=C=CBr: energy change 0.16 ± 0.02 eV   barrier 2.01 ± 0.02 eV
→ CO/C(C)=C\[C]Br: energy change 0.88 ± 0.02 eV   barrier 2.56 ± 0.02 eV
→ CC=C=C(Br)OC: energy change -0.29 ± 0.02 eV   barrier 2.65 ± 0.02 eV
→ C=CC#CBr.CO: energy change 0.70 ± 0.02 eV   barrier 3.08 ± 0.02 eV
→ COC=C=C(C)Br: energy change -0.47 ± 0.02 eV   barrier 3.50 ± 0.09 eV

NCC(O)C1(S)NN1
→ NC[C@@H](O)[C@]1([S-])N[NH2+]1: energy change 0.85 ± 0.02 eV   barrier 1.74 ± 0.02 eV
→ NC[C@@H](O)[C@@]1(N)NS1: energy change -0.83 ± 0.02 eV   barrier 2.68 ± 0.09 eV
→ NCC(O)C(=S)NN: energy change -1.20 ± 0.02 eV   barrier 2.90 ± 0.02 eV
→ NCC(O)C1=NN1.S: energy change 1.45 ± 0.03 eV   barrier 3.03 ± 0.02 eV
→ NCC(S)C1(O)NN1: energy change -0.06 ± 0.02 eV   barrier 3.90 ± 0.02 eV
→ CN.O=CC1(S)NN1: energy change 0.95 ± 0.02 eV   barrier 4.43 ± 0.03 eV

N#C/N=C1\CCN=C1Br
→ N=C=NC1=CCN=C1Br: energy change 0.17 ± 0.03 eV   barrier 2.45 ± 0.03 eV
→ N#CNC1=C(Br)N=CC1: energy change 0.20 ± 0.03 eV   barrier 4.11 ± 0.03 eV
→ C/C=N\C(Br)=C=NC#N: energy change 1.83 ± 0.03 eV   barrier 4.54 ± 0.03 eV
→ N=C=NC1=C(Br)N=CC1: energy change 0.34 ± 0.03 eV   barrier 4.57 ± 0.09 eV

C=C(N)/N=C/C(CCl)=N/C
→ C=NC(=C)/C=N/C(=C)N.Cl: energy change 0.80 ± 0.03 eV   barrier 2.41 ± 0.03 eV
→ C/N=C(/C=N/C(C)=N)CCl: energy change -0.24 ± 0.03 eV   barrier 2.66 ± 0.03 eV
→ C=C(N)N=C=C(CCl)NC: energy change 0.63 ± 0.03 eV   barrier 2.75 ± 0.03 eV
→ C=C(N)/N=C/C(=C\Cl)NC: energy change -0.02 ± 0.03 eV   barrier 4.02 ± 0.03 eV
→ C/N=C(/C=N)CCl.C=C=N: energy change 1.27 ± 0.03 eV   barrier 4.10 ± 0.03 eV